Calculated reaction path (electronic energies, gas phase; from a machine-learned potential, ±3 kJ/mol)

C[C@]1(C=O)CO[C@H](S)C1 → CC(C=O)(CO)CC=S

Start (Å)
C -1.74 -0.72 0.79
C -0.29 -0.43 0.45
C 0.59 -1.39 1.22
O 1.31 -2.22 0.73
C 0.14 0.99 0.83
O 1.33 1.19 0.09
C 1.12 0.64 -1.20
S 0.50 1.87 -2.39
C 0.04 -0.45 -1.04
H -1.91 -0.69 1.87
H -2.39 0.02 0.33
H -2.03 -1.71 0.43
H 0.51 -1.29 2.32
H -0.63 1.71 0.53
H 0.38 1.12 1.88
H 2.07 0.26 -1.55
H 1.60 2.63 -2.39
H -0.84 -0.22 -1.63
H 0.43 -1.43 -1.34

Saddle point (Å), 163 kJ/mol above the start
C -1.67 -0.68 0.87
C -0.27 -0.35 0.39
C 0.71 -1.23 1.15
O 1.44 -2.05 0.64
C 0.10 1.10 0.64
O 1.27 1.31 -0.18
C 1.11 0.40 -1.47
S 0.92 1.73 -2.64
C -0.08 -0.48 -1.12
H -1.76 -0.56 1.96
H -2.39 -0.01 0.40
H -1.94 -1.70 0.62
H 0.71 -1.08 2.24
H -0.70 1.76 0.30
H 0.37 1.33 1.67
H 2.06 -0.14 -1.51
H 1.14 2.15 -0.96
H -0.96 -0.11 -1.64
H 0.12 -1.51 -1.41

Product (Å), 49 kJ/mol from the start
C -1.54 -0.75 0.84
C -0.20 -0.26 0.28
C 0.88 -1.09 0.94
O 1.51 -1.96 0.38
C -0.00 1.19 0.71
O 1.36 1.52 0.48
C 0.98 0.14 -1.96
S 0.88 1.16 -3.21
C -0.20 -0.43 -1.24
H -1.53 -0.77 1.93
H -2.35 -0.10 0.52
H -1.76 -1.76 0.49
H 1.03 -0.88 2.01
H -0.68 1.83 0.14
H -0.25 1.29 1.77
H 1.95 -0.19 -1.61
H 1.47 2.47 0.56
H -1.11 0.00 -1.66
H -0.21 -1.50 -1.44

Changing bonds at start, saddle and product (Å; atoms numbered as listed): O6–C7 1.42, 1.58, 2.82; S8–H17 1.34, 1.75, 4.04; O6–H17 2.87, 1.15, 0.96